Calculated reactions, lowest barriers found (electronic energies, gas phase; products apart; closed-shell steps only)

reactant: CC(CCl)ONCN(C)C
product: C=NOC(C)CCl.CNC
barrier: 217 ± 3 kJ/mol
reaction energy: 48 ± 3 kJ/mol

reactant: CC(CCl)ONCN(C)C
product: CC(Cl)CONCN(C)C
barrier: 256 ± 3 kJ/mol
reaction energy: 8 ± 3 kJ/mol

reactant: CC(CCl)ONCN(C)C
product: C=C(C)ONCN(C)C.Cl
barrier: 266 ± 3 kJ/mol
reaction energy: 67 ± 3 kJ/mol

reactant: CC(CCl)ONCN(C)C
product: CC(Cl)C=O.CN(C)CN
barrier: 303 ± 9 kJ/mol
reaction energy: -97 ± 3 kJ/mol

---

reactant: C=C1CC(=S)C1Br
product: S=C1C=C(CBr)C1
barrier: 177 ± 9 kJ/mol
reaction energy: -20 ± 2 kJ/mol

reactant: C=C1CC(=S)C1Br
product: C=C1[C@H](Br)[C@@H]2S[C@H]12
barrier: 212 ± 2 kJ/mol
reaction energy: 9 ± 2 kJ/mol

---

reactant: C=NN(CN)CO
product: C/N=N/CN.C=O
barrier: 175 ± 2 kJ/mol
reaction energy: 81 ± 2 kJ/mol

reactant: C=NN(CN)CO
product: C=NN=C.C=O.N
barrier: 178 ± 2 kJ/mol
reaction energy: 134 ± 2 kJ/mol

reactant: C=NN(CN)CO
product: C=O.C=[NH+][N-]CN
barrier: 191 ± 2 kJ/mol
reaction energy: 165 ± 2 kJ/mol

reactant: C=NN(CN)CO
product: C/N=N/CO.C=N
barrier: 204 ± 2 kJ/mol
reaction energy: 87 ± 2 kJ/mol

reactant: C=NN(CN)CO
product: C=N.C=[NH+][N-]CO
barrier: 205 ± 2 kJ/mol
reaction energy: 177 ± 2 kJ/mol

reactant: C=NN(CN)CO
product: C=N.C=NNCO
barrier: 264 ± 2 kJ/mol
reaction energy: 87 ± 2 kJ/mol

reactant: C=NN(CN)CO
product: C=NN(C=O)CN.[H][H]
barrier: 360 ± 2 kJ/mol
reaction energy: 48 ± 2 kJ/mol

---

reactant: C/C=C(/O)C[C@H](N)[C@H](C)CCl
product: C=C(O)CC.CC(C=N)CCl
barrier: 224 ± 3 kJ/mol
reaction energy: 75 ± 3 kJ/mol

reactant: C/C=C(/O)C[C@H](N)[C@H](C)CCl
product: CCC(=O)C[C@H](N)[C@H](C)CCl
barrier: 245 ± 3 kJ/mol
reaction energy: -49 ± 3 kJ/mol

reactant: C/C=C(/O)C[C@H](N)[C@H](C)CCl
product: C/C=C(/O)C/C=C(\C)CCl.N
barrier: 291 ± 3 kJ/mol
reaction energy: 63 ± 3 kJ/mol

reactant: C/C=C(/O)C[C@H](N)[C@H](C)CCl
product: CC[C@@]1(O)C[C@@H]([C@H](C)CCl)N1
barrier: 291 ± 3 kJ/mol
reaction energy: 9 ± 3 kJ/mol

reactant: C/C=C(/O)C[C@H](N)[C@H](C)CCl
product: CC[C@]1(O)C[C@@H]([C@H](C)CCl)N1
barrier: 303 ± 3 kJ/mol
reaction energy: -4 ± 3 kJ/mol

reactant: C/C=C(/O)C[C@H](N)[C@H](C)CCl
product: CC=C=C[C@H](N)[C@H](C)CCl.O
barrier: 326 ± 3 kJ/mol
reaction energy: 119 ± 3 kJ/mol